Addition, calculated (gas phase, electronic energies; relative to separate molecules; ±0.7 kcal/mol)

barrier, reaction energy in kcal/mol
C#N.S=C=NCBr | N=CC(=S)/N=C\Br | 44.0 | 2.9
CSCN=C=S.O | CSC/N=C(\O)S | 42.9 | -3.1
C=C(C)CN=C=S.c1cc[nH]c1 | C=C(C)/C=N\C(=S)C1CC=CN1 | 41.2 | 10.0
CCCN=C=S.CCO | CCC/N=C(/S)OCC | 40.0 | -0.5
C#CCCN=C=S.c1cc[nH]c1 | C#CC/C=N\C(=S)C1C=CNC1 | 50.4 | 16.2
S=C=NCBr.c1cc[nH]c1 | S/C(=N/CBr)n1cccc1 | 42.1 | -1.7